Isomers, calculated energies in kcal/mol (gas phase, no zero-point energy; best shapes found; ±0.6 kcal/mol)

NC[C@@H](O)[C@H](O)C(N)=O < N=C(O)[C@@H](O)[C@H](O)CN < NCC(O)/C(O)=C(/N)O < NC[C@@H](O)[C@@H]1O[C@]1(N)O
0.0, 15.2, 23.6, 37.9

CC1=CSC1=C=O < CC(=C=C=O)C=S < CC1=C(C=O)C1=S < C=C1C(=C=O)C1S
0.0, 7.1, 13.6, 23.3